Calculated reaction energies (electronic energies, gas phase; reactants and products apart; closed-shell steps only; ±0.7 kcal/mol)

C=NOC#CC(S)(CO)CCl

| product | reaction energy (kcal/mol) |
|---|---|
| C#N.O=C=CC(S)(CO)CCl | -58 |
| C=NOC=C=C(S)CCl.C=O | +11 |
| C=NOC#CC(=S)CO.CCl | +17 |

* * *

C/C(C=O)=C/N.CC1CN=C1Br

| product | reaction energy (kcal/mol) |
|---|---|
| C[C@@H]1CN[C@]1(Br)[C@](C)(C=N)C=O | -12 |
| C=C(C=O)[C@@H](N)[C@]1(Br)NC[C@H]1C | -12 |
| C[C@@H](C=O)[C@H](N)[C@@]1(Br)N=C[C@@H]1C | -8 |
| C/C(=C/O)[C@@H](N)C[C@H]1CN=C1Br | -6 |

* * *

N[C@@]1(CF)C[C@@H]2C[C@@]1(O)O2

| product | reaction energy (kcal/mol) |
|---|---|
| N[C@@]1(CF)C[C@@H](O)CC1=O | -23 |
| C=C(O)C(N)(CF)CC=O | -5 |
| C[C@H]1C[C@@](N)(CF)C(=O)O1 | -34 |

* * *

CCCC(S)C(C)C

| product | reaction energy (kcal/mol) |
|---|---|
| CC/C=C/C(C)C.S | +19 |
| CCC.CCCC=S | +22 |
| CC(C)C=S.CCC | +21 |
| CCC(CS)C(C)C | +2 |
| C=C.CC(C)C(C)S | +26 |